Lowest calculated barriers found (electronic energies, gas phase; reactants and products apart; closed-shell steps only; from a machine-learned potential)

Reactant: CO/C=C(\C)C(C)(C)C(N)[SiH3]
Product: CC1(C(C)(C)C(N)[SiH3])COC1
Barrier: 81.6 ± 2.1 kcal/mol
Reaction energy: 6.5 ± 0.8 kcal/mol

Reactant: CO/C=C(\C)C(C)(C)C(N)[SiH3]
Product: CO/C=C(\C)C(C)C.N=C[SiH3]
Barrier: 95.7 ± 0.8 kcal/mol
Reaction energy: 20.4 ± 0.8 kcal/mol

Reactant: CCC(F)(P)COC
Product: CCC(=P)COC.F
Barrier: 50.9 ± 0.6 kcal/mol
Reaction energy: 11.1 ± 0.6 kcal/mol

Reactant: CCC(F)(P)COC
Product: CCC(COC)=[PH2]F
Barrier: 56.5 ± 0.6 kcal/mol
Reaction energy: 4.3 ± 0.6 kcal/mol

Reactant: CCC(F)(P)COC
Product: C/C=C(\P)COC.F
Barrier: 58.0 ± 0.6 kcal/mol
Reaction energy: 11.1 ± 0.6 kcal/mol

Reactant: CCC(F)(P)COC
Product: C/C=C(/P)COC.F
Barrier: 58.9 ± 0.6 kcal/mol
Reaction energy: 12.6 ± 0.6 kcal/mol

Reactant: CCC(F)(P)COC
Product: CC/C(P)=C/OC.F
Barrier: 59.7 ± 0.6 kcal/mol
Reaction energy: 9.0 ± 0.6 kcal/mol

Reactant: CCC(F)(P)COC
Product: C/C=C(\F)COC.P
Barrier: 71.2 ± 0.6 kcal/mol
Reaction energy: 22.6 ± 0.6 kcal/mol

Reactant: CCC(F)(P)COC
Product: CCC(F)=P.COC
Barrier: 82.3 ± 2.1 kcal/mol
Reaction energy: 23.4 ± 0.6 kcal/mol

Reactant: C/C(=C\O)[C@H](C)O[C@@H](O)CO
Product: C/C=C(\C)CO.O=C(O)CO
Barrier: 46.5 ± 0.4 kcal/mol
Reaction energy: -6.2 ± 0.5 kcal/mol

Reactant: C/C(=C\O)[C@H](C)O[C@@H](O)CO
Product: C/C(=C\O)C(C)O.O=CCO
Barrier: 46.7 ± 0.4 kcal/mol
Reaction energy: 15.0 ± 0.4 kcal/mol

Reactant: C/C(=C\O)[C@H](C)O[C@@H](O)CO
Product: C[C@@H]1[C@@H](O)OC[C@H](O)O[C@H]1C
Barrier: 64.4 ± 0.4 kcal/mol
Reaction energy: -12.3 ± 0.4 kcal/mol

Reactant: C/C(=C\O)[C@H](C)O[C@@H](O)CO
Product: C/C(=C\O)C(C)O/C=C/O.O
Barrier: 70.2 ± 0.5 kcal/mol
Reaction energy: 23.2 ± 0.4 kcal/mol

Reactant: C=C1CC[C@](C)(CC)[C@]1(C)O
Product: CC[C@@]1(C)CC[C@@]2(C)O[C@@]12C
Barrier: 62.9 ± 0.5 kcal/mol
Reaction energy: 1.6 ± 0.4 kcal/mol

Reactant: C=C1CC[C@](C)(CC)[C@]1(C)O
Product: C=C(CC)CC/C(C)=C(/C)O
Barrier: 65.0 ± 0.5 kcal/mol
Reaction energy: 14.2 ± 0.5 kcal/mol

Reactant: C=C1CC[C@](C)(CC)[C@]1(C)O
Product: C=C1CCC(C)(CC)C1=C.O
Barrier: 65.1 ± 0.4 kcal/mol
Reaction energy: 12.5 ± 0.4 kcal/mol

Reactant: C=C1CC[C@](C)(CC)[C@]1(C)O
Product: C=C(CCC(C)CC)C(C)=O
Barrier: 85.7 ± 0.4 kcal/mol
Reaction energy: 2.5 ± 0.4 kcal/mol

Reactant: CCO/C(F)=C(/CN)C(C)O
Product: CCO[C@]1(F)O[C@@H](C)[C@@H]1CN
Barrier: 77.0 ± 0.8 kcal/mol
Reaction energy: -7.8 ± 0.8 kcal/mol

Reactant: CCO/C(F)=C(/CN)C(C)O
Product: C=N.CCO/C(F)=C\C(C)O
Barrier: 104.8 ± 0.8 kcal/mol
Reaction energy: 25.0 ± 0.8 kcal/mol

Reactant: C#CC(C)(C#CC)C(=C)C
Product: C=C=C1C(=C)C1(C)C(=C)C
Barrier: 48.7 ± 0.4 kcal/mol
Reaction energy: 7.4 ± 0.4 kcal/mol

Reactant: C#CC(C)(C#CC)C(=C)C
Product: C#CC.C=C=C(C)C#CC
Barrier: 66.5 ± 0.4 kcal/mol
Reaction energy: 29.2 ± 0.4 kcal/mol

Reactant: C#CC(C)(C#CC)C(=C)C
Product: C#CC.C#CC(C)=C=CC
Barrier: 68.1 ± 0.4 kcal/mol
Reaction energy: 32.1 ± 0.5 kcal/mol

Reactant: N/C(=C/O)C(Br)=C=S
Product: NC1=C(Br)C(=S)C1O
Barrier: 21.4 ± 0.6 kcal/mol
Reaction energy: -15.9 ± 0.6 kcal/mol

Reactant: N/C(=C/O)C(Br)=C=S
Product: N/C(C=O)=C(\Br)C=S
Barrier: 21.6 ± 2.1 kcal/mol
Reaction energy: -24.8 ± 0.6 kcal/mol

Reactant: N/C(=C/O)C(Br)=C=S
Product: Br.NC(=C=C=S)C=O
Barrier: 26.4 ± 2.1 kcal/mol
Reaction energy: 2.1 ± 0.6 kcal/mol

Reactant: N/C(=C/O)C(Br)=C=S
Product: N/C(=C/[O-])C(Br)=C=[SH+]
Barrier: 27.1 ± 0.7 kcal/mol
Reaction energy: 25.9 ± 0.6 kcal/mol

Reactant: N/C(=C/O)C(Br)=C=S
Product: Br.N=C(C=O)C=C=S
Barrier: 36.8 ± 0.6 kcal/mol
Reaction energy: 0.7 ± 0.6 kcal/mol

Reactant: N/C(=C/O)C(Br)=C=S
Product: N=C(C=[OH+])/C(Br)=C/[S-]
Barrier: 52.6 ± 2.1 kcal/mol
Reaction energy: 27.5 ± 2.1 kcal/mol

Reactant: COC#CSC1=CSC1
Product: C=C(C=S)SC#COC
Barrier: 29.2 ± 0.6 kcal/mol
Reaction energy: -1.8 ± 0.6 kcal/mol

Reactant: COC#CSC1=CSC1
Product: COC1=[C-]SC23C[S+]2C13
Barrier: 36.5 ± 0.6 kcal/mol
Reaction energy: 8.8 ± 0.7 kcal/mol

Reactant: COC#CSC1=CSC1
Product: C[O+]=C=C1C/C(=C\[S-])S1
Barrier: 48.9 ± 2.2 kcal/mol
Reaction energy: 22.2 ± 2.1 kcal/mol

Reactant: C[Si]1(C=C=O)CCS1
Product: C=C.C[Si](=S)C=C=O
Barrier: 34.5 ± 0.6 kcal/mol
Reaction energy: 26.9 ± 0.6 kcal/mol

Reactant: C[Si]1(C=C=O)CCS1
Product: C[Si]1(C#C[O-])CC[SH+]1
Barrier: 52.6 ± 0.6 kcal/mol
Reaction energy: 44.0 ± 0.6 kcal/mol

Reactant: C[Si]1(C=C=O)CCS1
Product: C=[Si](C=C=O)CCS
Barrier: 69.6 ± 0.6 kcal/mol
Reaction energy: 52.6 ± 0.6 kcal/mol

Reactant: C[Si]1(C=C=O)CCS1
Product: C/[Si](C=C=O)=C\CS
Barrier: 77.4 ± 0.6 kcal/mol
Reaction energy: 50.6 ± 0.6 kcal/mol

Reactant: C[Si]1(C=C=O)CCS1
Product: C[Si]1(C#CO)CCS1
Barrier: 91.5 ± 0.6 kcal/mol
Reaction energy: 32.2 ± 0.6 kcal/mol

Reactant: C=C[C@H]1CO[C@H]1C=O
Product: C1=C\OC/C=C/CO/1
Barrier: 42.5 ± 0.3 kcal/mol
Reaction energy: 20.7 ± 0.3 kcal/mol

Reactant: C=C[C@H]1CO[C@H]1C=O
Product: C=C=CCO/C=C\O
Barrier: 59.4 ± 0.4 kcal/mol
Reaction energy: 15.4 ± 0.3 kcal/mol

Reactant: C=C[C@H]1CO[C@H]1C=O
Product: C=CC1CO/C1=C/O
Barrier: 70.5 ± 0.3 kcal/mol
Reaction energy: 6.5 ± 0.3 kcal/mol

Reactant: C=N[Si](C)(N)S.O=CC(O)CO
Product: C=N[Si@](C)(S)N[C@@H](O)[C@H](O)CO
Barrier: 34.6 ± 0.8 kcal/mol
Reaction energy: -12.7 ± 0.8 kcal/mol

Reactant: C=N[Si](C)(N)S.O=CC(O)CO
Product: C=N[Si@](C)(N)S[C@@H](O)[C@H](O)CO
Barrier: 38.3 ± 0.8 kcal/mol
Reaction energy: -14.3 ± 0.8 kcal/mol

Reactant: C=N[Si](C)(N)S.O=CC(O)CO
Product: C=N[Si@](C)(N)SOC[C@H](O)CO
Barrier: 91.0 ± 0.8 kcal/mol
Reaction energy: 10.1 ± 0.8 kcal/mol

Reactant: C=C(O)SN(C)O
Product: CC(O)=S.CN=O
Barrier: 26.1 ± 0.5 kcal/mol
Reaction energy: -0.3 ± 0.5 kcal/mol

Reactant: C=C(O)SN(C)O
Product: C=NO.CC(O)=S
Barrier: 35.4 ± 0.5 kcal/mol
Reaction energy: -13.2 ± 0.5 kcal/mol

Reactant: C=C(O)SN(C)O
Product: C=C=O.CN(O)S
Barrier: 48.8 ± 0.5 kcal/mol
Reaction energy: 17.9 ± 0.5 kcal/mol

Reactant: C=C(O)SN(C)O
Product: C=NSC(=C)O.O
Barrier: 50.4 ± 0.5 kcal/mol
Reaction energy: -25.5 ± 0.5 kcal/mol